Lowest calculated barriers found (gas phase, no zero-point energy; products apart; from a machine-learned potential, ±0.6 kcal/mol)

# OC1OCCC(=S)O1
1. O=COCCC(=O)S; Ea = 26.9 kcal/mol, ΔE -14.2 kcal/mol
2. O=COCCC(O)=S; Ea = 38.6 kcal/mol, ΔE -11.4 kcal/mol
3. O=COC(=S)CCO; Ea = 43.4 kcal/mol, ΔE 3.8 kcal/mol
4. C=C.O=C=S.O=CO; Ea = 49.4 kcal/mol, ΔE -4.0 kcal/mol
5. OC1OCC=C(S)O1; Ea = 56.4 kcal/mol, ΔE 6.9 kcal/mol
6. S[C@@]12CCO[C@@H](O1)O2; Ea = 58.9 kcal/mol, ΔE 18.4 kcal/mol